Calculated reactions, lowest barriers found (electronic energies, gas phase; relative to separate molecules; products apart, ions in contact; closed-shell steps only)

From FC(F)C1CO1.O=CO
* O=COC(CO)C(F)F, barrier 42.0 ± 0.6 kcal/mol; reaction energy -26.5 ± 0.6 kcal/mol
* O=CO.OCC=C(F)F, barrier 47.0 ± 0.7 kcal/mol; reaction energy -7.2 ± 0.6 kcal/mol
* O[C@H]1OC[C@H](C(F)F)O1, barrier 56.2 ± 0.6 kcal/mol; reaction energy -23.1 ± 0.6 kcal/mol
* O[C@H]1OC[C@@H](C(F)F)O1, barrier 56.7 ± 0.6 kcal/mol; reaction energy -23.7 ± 0.6 kcal/mol
* COC(OC=O)C(F)F, barrier 73.0 ± 0.6 kcal/mol; reaction energy -20.3 ± 0.6 kcal/mol
* OC(O)C1(C(F)F)CO1, barrier 78.2 ± 0.6 kcal/mol; reaction energy -4.9 ± 0.6 kcal/mol  (addition)
* O.O=C[C@H]1O[C@@H]1C(F)F, barrier 80.8 ± 0.6 kcal/mol; reaction energy +8.9 ± 0.7 kcal/mol
From CC=C=CNN.O=C(S)OCBr
* C/C=C\C=N\N.OC(=S)OCBr, barrier 5.9 ± 0.8 kcal/mol; reaction energy -15.0 ± 0.8 kcal/mol
* CC/C(=C\NN)SC(=O)OCBr, barrier 46.8 ± 0.8 kcal/mol; reaction energy -34.9 ± 0.8 kcal/mol  (addition)
From CC1CO1.Nc1ccccc1
* CC(O)CNc1ccccc1, barrier 48.4 ± 0.8 kcal/mol; reaction energy -31.2 ± 0.8 kcal/mol
* C[C@H]1O[C@@H]1C1(N)C=CCC=C1, barrier 68.0 ± 0.8 kcal/mol; reaction energy +12.7 ± 0.8 kcal/mol  (addition)
* C[C@]1([C@@H]2C=CCC(N)=C2)CO1, barrier 72.5 ± 0.8 kcal/mol; reaction energy +6.4 ± 0.8 kcal/mol  (addition)
* C[C@]1([C@H]2C=CCC(N)=C2)CO1, barrier 73.1 ± 0.9 kcal/mol; reaction energy +6.3 ± 0.8 kcal/mol  (addition)
* C[C@H]1O[C@@H]1[C@H]1C=CCC=C1N, barrier 74.0 ± 0.8 kcal/mol; reaction energy +7.2 ± 0.8 kcal/mol  (addition)
* C[C@H]1O[C@@H]1[C@@H]1C=CCC=C1N, barrier 74.4 ± 0.8 kcal/mol; reaction energy +5.4 ± 0.8 kcal/mol  (addition)
* C[C@H]1O[C@@H]1[C@@H]1C=C[C@@H](N)C=C1, barrier 75.3 ± 0.8 kcal/mol; reaction energy +12.8 ± 0.8 kcal/mol  (addition)
* N[C@@H]1C=C[C@@H](C[C@H]2CO2)C=C1, barrier 80.6 ± 0.8 kcal/mol; reaction energy +17.6 ± 0.8 kcal/mol  (addition)
* NC1=CCC=C[C@H]1C[C@H]1CO1, barrier 81.7 ± 0.8 kcal/mol; reaction energy +11.9 ± 0.8 kcal/mol  (addition)
From S=NC(S)=C1CCCC1
* S/N=C(/S)C1=CCCC1, barrier 20.1 ± 2.1 kcal/mol; reaction energy -9.8 ± 2.1 kcal/mol  ([1,5] hydrogen shift)
* S=[NH+]C([S-])=C1CCCC1, barrier 35.1 ± 2.1 kcal/mol; reaction energy +8.4 ± 2.1 kcal/mol  ([1,3] hydrogen shift)
* S=NC(=S)C1CCCC1, barrier 51.6 ± 2.2 kcal/mol; reaction energy +7.9 ± 2.1 kcal/mol  ([1,3] hydrogen shift)
* S/N=C(/S)[C@]12CC[C@H]1C2, barrier 56.1 ± 2.1 kcal/mol; reaction energy +18.7 ± 2.1 kcal/mol
From CC(C)(Cl)[C@H](O)[C@@](N)(Cl)CCl
* CC(C)(Cl)C(O)C(=N)CCl.Cl, barrier 18.6 ± 0.8 kcal/mol; reaction energy +12.3 ± 0.8 kcal/mol  (loss of hydrogen chloride)
* C=C(C)[C@H](O)[C@@](N)(Cl)CCl.Cl, barrier 42.5 ± 0.8 kcal/mol; reaction energy +20.9 ± 0.8 kcal/mol  (loss of hydrogen chloride)
* CC(C)Cl.NC(Cl)(C=O)CCl, barrier 92.5 ± 0.8 kcal/mol; reaction energy +12.5 ± 0.8 kcal/mol
* CC(C)(Cl)C=O.NC(Cl)CCl, barrier 93.2 ± 0.8 kcal/mol; reaction energy +11.3 ± 0.8 kcal/mol
From OCCC1CO1
* C=CCO.C=O, barrier 46.4 ± 0.2 kcal/mol; reaction energy +11.6 ± 0.2 kcal/mol  (loss of formaldehyde)
* O=CCCCO, barrier 56.4 ± 2.0 kcal/mol; reaction energy -21.8 ± 0.2 kcal/mol
* OC1CCOC1, barrier 59.5 ± 0.3 kcal/mol; reaction energy -19.4 ± 0.2 kcal/mol
* OCC1CCO1, barrier 59.7 ± 0.3 kcal/mol; reaction energy -3.0 ± 0.2 kcal/mol
* CC(=O)CCO, barrier 61.1 ± 2.0 kcal/mol; reaction energy -29.9 ± 0.2 kcal/mol
* OC/C=C/CO, barrier 63.6 ± 0.2 kcal/mol; reaction energy -8.3 ± 0.2 kcal/mol
* OC/C=C\CO, barrier 65.3 ± 0.2 kcal/mol; reaction energy -7.6 ± 0.2 kcal/mol
* C=CC1CO1.O, barrier 71.1 ± 0.2 kcal/mol; reaction energy +13.0 ± 0.2 kcal/mol  (loss of water)
* OC[C@H]1C[C@@H]1O, barrier 76.4 ± 0.2 kcal/mol; reaction energy -2.5 ± 0.2 kcal/mol
* O=CCC1CO1.[H][H], barrier 93.8 ± 0.3 kcal/mol; reaction energy +26.6 ± 0.2 kcal/mol  (loss of hydrogen)
* C=O.CC1CO1, barrier 94.5 ± 0.3 kcal/mol; reaction energy +19.5 ± 0.2 kcal/mol  (loss of formaldehyde)
From NN.[SiH3]C1CO1
* NN[SiH2]C1CO1.[H][H], barrier 41.0 ± 0.4 kcal/mol; reaction energy -7.7 ± 0.4 kcal/mol
* C1CO1.NN[SiH3], barrier 44.4 ± 0.5 kcal/mol; reaction energy -12.5 ± 0.4 kcal/mol
From C=CO.COC1CO1
* COC(CO)CC=O, barrier 29.3 ± 0.3 kcal/mol; reaction energy -38.0 ± 0.3 kcal/mol
* C=COCC(O)OC, barrier 44.4 ± 0.4 kcal/mol; reaction energy -29.1 ± 0.3 kcal/mol
From CC1(F)CO1.F/C=C/CCS
* CC(C)(F)OSCC/C=C/F, barrier 59.8 ± 2.2 kcal/mol; reaction energy -23.8 ± 0.8 kcal/mol
From C/N=C(\C)C(C)(Cl)CN[SiH3]
* C[C@H]1N(C)[SiH2]NC[C@]1(C)Cl, barrier 44.4 ± 0.7 kcal/mol; reaction energy -27.9 ± 0.7 kcal/mol
* C=C(CN[SiH3])/C(C)=N/C.Cl, barrier 52.2 ± 0.7 kcal/mol; reaction energy +21.6 ± 0.7 kcal/mol  (loss of hydrogen chloride)
* C=N/C(C)=C(/C)CN[SiH3].Cl, barrier 63.5 ± 0.7 kcal/mol; reaction energy +25.1 ± 0.7 kcal/mol  (loss of hydrogen chloride)
From CNC(C)(O)Cl.Cc1nccn1O
* CNC(C)=O.Cc1[nH]cc[n+]1O.[Cl-], barrier -9.3 ± 0.9 kcal/mol; reaction energy -23.8 ± 0.9 kcal/mol  (loss of chloride)
From BO.NCC1CO1
* BOCC(O)CN, barrier 26.1 ± 0.5 kcal/mol; reaction energy -25.6 ± 0.5 kcal/mol
* NCC1CO[BH2-][OH+]1, barrier 27.3 ± 0.5 kcal/mol; reaction energy -27.0 ± 0.5 kcal/mol
* C=CCN.OBO, barrier 38.1 ± 0.6 kcal/mol; reaction energy -60.7 ± 0.5 kcal/mol
* CC(CN)OBO, barrier 38.9 ± 0.5 kcal/mol; reaction energy -78.5 ± 0.5 kcal/mol
* NC[C@H]1O[C@@H]1BO.[H][H], barrier 41.9 ± 0.5 kcal/mol; reaction energy +0.4 ± 0.5 kcal/mol
* N[C@H](BO)[C@@H]1CO1.[H][H], barrier 44.7 ± 0.5 kcal/mol; reaction energy +3.5 ± 0.5 kcal/mol
* NCCOCBO, barrier 45.9 ± 0.5 kcal/mol; reaction energy -37.7 ± 0.5 kcal/mol
* BOC(CN)CO, barrier 47.8 ± 0.5 kcal/mol; reaction energy -26.3 ± 0.5 kcal/mol
* N/C=C\C[OH+][BH2-]O, barrier 63.4 ± 0.5 kcal/mol; reaction energy -25.6 ± 0.5 kcal/mol
* COC1C[NH2+][BH2-]O1, barrier 72.4 ± 0.5 kcal/mol; reaction energy -33.3 ± 0.5 kcal/mol